Loss of formic acid, calculated (electronic energies, gas phase; products apart; closed-shell steps only; ±0.6 kcal/mol)

(barrier, reaction energy; kcal/mol)
- C/C(Br)=C(\S)OC=O → CC(Br)=C=S.O=CO: 29, 15
- C=CC(S)(OCO)C(O)O → C/C=C(\S)C(O)O.O=CO: 42, -16
- C=CC(S)(OCO)C(O)O → C/C=C(\S)OCO.O=CO: 42, -1
- CC(C)C(F)OC=O → CC(C)=CF.O=CO: 57, 19
- CCC(Br)OC=O → C/C=C/Br.O=CO: 57, 16
- COC(O)SCON → CSCON.O=CO: 75, -10